Computed reactions, easiest found (gas phase, electronic energies; products apart; machine-learned potential)

reaction, barrier, reaction energy (kcal/mol)
CCOC1=CCC(=O)C1=O -> C=C.O=C1CCC(=O)C1=O | 54 ± 1 | 22 ± 1
CCOC1=CCC(=O)C1=O -> CCOC(=C=O)/C=C\C=O | 69 ± 2 | 31 ± 1
CCOC1=CCC(=O)C1=O -> CCOC1=CC=C(O)C1=O | 81 ± 1 | 10 ± 1
CCOC1=CCC(=O)C1=O -> CCOC1=C(O)C(=O)C=C1 | 95 ± 1 | 8 ± 1
C=C=C(C=O)CN1CO1 -> C=C=C(C=O)CNC=O | 38 ± 2 | -69 ± 1
C=C=C(C=O)CN1CO1 -> C=C=C(C=O)/C=N/CO | 46 ± 2 | -45 ± 1
C=C=C(C=O)CN1CO1 -> C=C=C(C=O)/C=N\CO | 53 ± 1 | -41 ± 1